Calculated reactions, lowest barriers found (gas phase, electronic energies; reactants and products apart; closed-shell steps only)

**NOCC(S)CCl**
* C=C(S)CON.Cl, activation energy 269 ± 2 kJ/mol, ΔE = +77 ± 2 kJ/mol  (loss of hydrogen chloride)
* NOC/C=C/Cl.S, activation energy 325 ± 2 kJ/mol, ΔE = +97 ± 2 kJ/mol  (loss of hydrogen sulfide)
* CCl.NOCC=S, activation energy 381 ± 2 kJ/mol, ΔE = +114 ± 2 kJ/mol  (loss of chloromethane)

**C=C=CC1C[O+]1C(C)(C)C**
* C=C=CC/C=[O+]\C(C)(C)C, activation energy 170 ± 2 kJ/mol, ΔE = -62 ± 2 kJ/mol

**CC(=N)[SiH]1CCC1**
* C=C(N)[SiH]1CCC1, activation energy 273 ± 2 kJ/mol, ΔE = +2 ± 2 kJ/mol  ([1,3] hydrogen shift)
* CCC[SiH]1N=C1C, activation energy 295 ± 9 kJ/mol, ΔE = +11 ± 2 kJ/mol
* C=C[SiH](C)C(C)=N, activation energy 332 ± 9 kJ/mol, ΔE = -18 ± 2 kJ/mol
* C.N#C[SiH]1CCC1, activation energy 399 ± 2 kJ/mol, ΔE = -30 ± 2 kJ/mol  (loss of methane)

**CC(F)C#N.FCCNCS**
* CC(F)C(=N)SCNCCF, activation energy 230 ± 3 kJ/mol, ΔE = -45 ± 3 kJ/mol  (addition)
* CC(F)[C]NSCNCCF, activation energy 240 ± 3 kJ/mol, ΔE = +163 ± 3 kJ/mol  (addition)

**COC/C=C(\NO)OC**
* C=C/C(=N/O)OC.CO, activation energy 134 ± 3 kJ/mol, ΔE = +5 ± 3 kJ/mol  (loss of methanol)
* CO/C=C\C(=N)OC.O, activation energy 169 ± 9 kJ/mol, ΔE = -172 ± 3 kJ/mol  (loss of water)
* COCC(O)C(=N)OC, activation energy 192 ± 9 kJ/mol, ΔE = -216 ± 3 kJ/mol  ([1,3] shift of a group)
* COCC/C(=N/O)OC, activation energy 218 ± 3 kJ/mol, ΔE = -58 ± 3 kJ/mol  ([1,3] hydrogen shift)
* C=CC(NO)OC.C=O, activation energy 224 ± 3 kJ/mol, ΔE = +52 ± 3 kJ/mol  (loss of formaldehyde)
* C=C=C(NO)OC.CO, activation energy 310 ± 3 kJ/mol, ΔE = +131 ± 3 kJ/mol  (loss of methanol)

**C=NC1COC=C=C1O**
* C=NC1COC=CC1=O, activation energy 95 ± 3 kJ/mol, ΔE = -211 ± 3 kJ/mol  ([1,3] hydrogen shift)
* C#C/C(O)=C/N=C.C=O, activation energy 137 ± 3 kJ/mol, ΔE = +22 ± 3 kJ/mol  (retro-[4+2] cycloaddition)
* C/N=C/COC=C=C=O, activation energy 179 ± 3 kJ/mol, ΔE = -79 ± 3 kJ/mol
* C#CC(=O)C(CO)N=C, activation energy 234 ± 3 kJ/mol, ΔE = -61 ± 3 kJ/mol

**CC/N=C/CN.NCC#C[SiH3]**
* CC/N=C/CN/C(=C/[SiH3])CN, activation energy 173 ± 3 kJ/mol, ΔE = -121 ± 3 kJ/mol  (addition)
* CC/N=C/CN/C(=C\[SiH3])CN, activation energy 327 ± 3 kJ/mol, ΔE = -116 ± 3 kJ/mol  (addition)

**CN/C(S)=C(/C)CS**
* C=C(C)/C(S)=N/C.S, activation energy 109 ± 2 kJ/mol, ΔE = +43 ± 2 kJ/mol  (loss of hydrogen sulfide)
* C[NH2+]/C([S-])=C(/C)CS, activation energy 117 ± 2 kJ/mol, ΔE = +48 ± 2 kJ/mol  ([1,3] hydrogen shift)
* C=C(C)C(=S)NC.S, activation energy 159 ± 2 kJ/mol, ΔE = -4 ± 2 kJ/mol  (loss of hydrogen sulfide)
* CNC(=S)C(C)CS, activation energy 163 ± 2 kJ/mol, ΔE = -83 ± 2 kJ/mol  ([1,3] hydrogen shift)
* CN[C@@H](S)[C@@]1(C)CS1, activation energy 244 ± 2 kJ/mol, ΔE = -6 ± 2 kJ/mol

**[BH3-]C(C#[O+])CC(=O)O**
* BC(C=O)CC(=O)O, activation energy 39 ± 2 kJ/mol, ΔE = -71 ± 2 kJ/mol  ([1,3] hydrogen shift)
* B[C@@H]1C[C@@H](O)OC1=O, activation energy 61 ± 2 kJ/mol, ΔE = -73 ± 2 kJ/mol
* O=C=O.[BH3-]C(C)C#[O+], activation energy 335 ± 2 kJ/mol, ΔE = -18 ± 2 kJ/mol  (loss of carbon dioxide)

**CC(S)=C(O)O.OC(O)=S**
* CC(S)C(=O)O.O=C(O)S, activation energy 16 ± 3 kJ/mol, ΔE = -102 ± 3 kJ/mol
* C=C(S)C(O)(O)SC(O)O, activation energy 187 ± 3 kJ/mol, ΔE = +27 ± 3 kJ/mol  (addition)

**O=NC#CO.ON1CC1Br**
* O=N/C=C(\O)ON1CC1Br, activation energy 142 ± 3 kJ/mol, ΔE = -218 ± 3 kJ/mol  (addition)
* ON=C=C(O)[C@@H]1[C@H](Br)N1O, activation energy 179 ± 3 kJ/mol, ΔE = -190 ± 3 kJ/mol  (addition)

**C/C=C1/OP1C.NOC1CNC1**
* C[C@@H](NOC1CNC1)[C@@H]1OP1C, activation energy 235 ± 4 kJ/mol, ΔE = -119 ± 4 kJ/mol  (addition)